Lowest calculated barriers found (gas phase, electronic energies; products apart, ions in contact; machine-learned potential)

# CC(C)(O)C#CC(N)(N)Cl

| product | reaction energy (kcal/mol) | barrier (kcal/mol) |
|---|---|---|
| CC(C)(O)C#CC(N)=[NH2+].[Cl-] | -13.4 ± 0.7 | 6.9 ± 0.7 |
| CC(C)(O)C#CC(=N)N.Cl | 3.7 ± 0.7 | 9.1 ± 0.7 |
| C#CC(C)(C)O.N=C(N)Cl | 10.6 ± 0.7 | 65.5 ± 0.7 |
| C#CC(N)(N)Cl.CC(C)=O | 12.5 ± 0.7 | 77.2 ± 0.7 |
| CC1(C)O/C1=C/C(N)(N)Cl | -2.2 ± 0.7 | 81.0 ± 0.7 |

* * *

# N#CSC1CP1O

| product | reaction energy (kcal/mol) | barrier (kcal/mol) |
|---|---|---|
| N=C1OP2CC2S1 | -6.1 ± 0.5 | 47.7 ± 0.5 |
| O/P=C\CN=C=S | -3.7 ± 0.5 | 47.8 ± 0.5 |
| N=C=S.OP1C=C1 | 25.2 ± 0.5 | 48.6 ± 0.5 |
| C=CP(O)SC#N | -13.0 ± 0.5 | 48.8 ± 2.1 |
| N#CSCCP=O | -4.1 ± 0.5 | 63.7 ± 0.5 |
| N#CS.OP1C=C1 | 33.6 ± 0.5 | 78.6 ± 0.6 |